Calculated reaction path (gas phase, electronic energies; ±0.6 kcal/mol)

C[SiH2]C(C)(Cl)SSC → CSS[C@@H](C)[Si@@H](C)Cl

Start (Å)
C -0.381 -2.772 -1.488
Si 0.840 -1.791 -0.489
C 0.035 -0.179 0.133
C -1.180 -0.426 1.008
Cl -0.520 0.705 -1.360
S 1.344 0.733 0.978
S 0.468 2.395 1.749
C 0.673 3.608 0.421
H -0.686 -2.223 -2.377
H -1.270 -3.006 -0.903
H 0.070 -3.713 -1.802
H 2.029 -1.419 -1.277
H 1.258 -2.546 0.713
H -1.593 0.522 1.354
H -0.889 -1.019 1.876
H -1.948 -0.957 0.449
H 0.392 4.568 0.850
H 0.029 3.372 -0.419
H 1.714 3.639 0.107

Saddle point (Å), 34.7 kcal/mol above the start
C -0.335 -2.748 -1.820
Si 0.816 -1.499 -1.055
C 0.338 -0.204 0.228
C -1.041 -0.190 0.787
Cl 0.179 0.183 -2.508
S 1.545 0.798 0.768
S 0.803 1.939 2.315
C 0.267 3.388 1.368
H -0.410 -2.611 -2.896
H -1.334 -2.631 -1.398
H 0.007 -3.756 -1.587
H 2.240 -1.445 -1.425
H 0.986 -2.260 0.320
H -1.449 0.818 0.722
H -1.016 -0.458 1.843
H -1.684 -0.876 0.244
H -0.125 4.088 2.103
H -0.513 3.122 0.660
H 1.111 3.836 0.853

Product (Å), -38.3 kcal/mol from the start
C -0.189 -2.679 -1.893
Si 0.789 -1.141 -1.565
C 0.365 -0.458 0.135
C -1.062 0.071 0.225
Cl 0.306 0.270 -2.978
S 1.627 0.781 0.558
S 1.149 1.370 2.445
C 0.164 2.863 2.166
H 0.036 -3.073 -2.883
H -1.259 -2.480 -1.840
H 0.057 -3.446 -1.156
H 2.238 -1.382 -1.673
H 0.495 -1.295 0.828
H -1.204 0.915 -0.450
H -1.277 0.394 1.243
H -1.782 -0.706 -0.036
H 0.017 3.316 3.145
H -0.800 2.624 1.724
H 0.712 3.550 1.528

Bond lengths, start to saddle to product (Å; atoms in order): Si2–H13 1.48, 1.58, 2.42; C3–Cl5 1.82, 2.77, 3.20; Si2–Cl5 2.97, 2.31, 2.05; C3–H13 2.73, 2.16, 1.10


CSC(F)CCl → CSCC(F)Cl

Start (Å)
C -0.452 -1.828 0.607
S -1.383 -0.286 0.534
C 0.023 0.845 0.362
F -0.323 2.043 0.939
C 0.348 1.079 -1.091
Cl 1.841 2.036 -1.270
H -1.185 -2.627 0.685
H 0.138 -1.983 -0.292
H 0.190 -1.848 1.486
H 0.878 0.437 0.902
H 0.503 0.132 -1.600
H -0.463 1.624 -1.565

Saddle point (Å), 51.3 kcal/mol above the start
C -0.432 -1.797 0.502
S -1.342 -0.238 0.399
C 0.256 1.042 0.416
F -0.122 2.164 0.980
C -0.172 0.750 -0.903
Cl 2.046 1.992 -1.252
H -1.114 -2.594 0.220
H 0.414 -1.785 -0.182
H -0.088 -1.945 1.520
H 1.086 0.537 0.886
H 0.359 0.014 -1.479
H -0.774 1.484 -1.413

Product (Å), -2.9 kcal/mol from the start
C -0.507 -1.872 0.258
S -1.503 -0.398 -0.032
C 0.655 1.288 0.323
F -0.054 2.160 1.088
C -0.235 0.674 -0.730
Cl 1.984 2.183 -0.456
H -1.177 -2.626 0.665
H -0.085 -2.240 -0.675
H 0.285 -1.688 0.980
H 1.117 0.557 0.979
H 0.372 0.111 -1.438
H -0.738 1.475 -1.268

Changing bonds at start, saddle and product (Å; atoms numbered as listed): S2–C3 1.81, 2.05, 2.76; C5–Cl6 1.78, 2.57, 2.70; S2–C5 2.74, 2.01, 1.80; C3–Cl6 2.72, 2.63, 1.78


F/C=C1/COC2CON1C2 → OC/C(=C/F)N1CC=CO1

Start (Å)
F -0.887 -3.010 -0.820
C -0.894 -2.219 0.251
C -0.145 -1.124 0.331
C -0.161 -0.240 1.542
O -0.340 1.128 1.180
C 0.267 1.463 -0.069
C -0.670 1.155 -1.238
O -0.241 -0.126 -1.758
N 0.663 -0.692 -0.777
C 1.406 0.506 -0.381
H -1.568 -2.547 1.027
H -0.980 -0.504 2.207
H 0.772 -0.346 2.102
H 0.540 2.513 -0.012
H -0.577 1.877 -2.047
H -1.702 1.100 -0.896
H 1.999 0.834 -1.229
H 2.056 0.300 0.466

Saddle point (Å), 70.0 kcal/mol above the start
F -0.804 -3.015 -0.926
C -0.885 -2.241 0.155
C -0.196 -1.110 0.279
C -0.336 -0.246 1.511
O -0.627 1.086 1.153
C 0.498 1.609 -0.411
C -0.551 1.239 -1.277
O -0.250 -0.060 -1.797
N 0.626 -0.662 -0.812
C 1.463 0.471 -0.406
H -1.568 -2.615 0.902
H -1.126 -0.652 2.146
H 0.585 -0.257 2.102
H 0.705 2.606 -0.061
H -1.025 1.892 -1.993
H -1.144 1.111 -0.054
H 2.218 0.641 -1.177
H 1.955 0.268 0.542

Product (Å), +6.5 kcal/mol from the start
F -2.086 -1.311 -1.276
C -1.557 -1.304 -0.048
C -0.333 -0.885 0.290
C -0.002 -0.925 1.757
O -0.185 0.329 2.407
C 0.577 1.690 -1.277
C 0.065 0.866 -2.183
O 0.295 -0.461 -1.918
N 0.743 -0.511 -0.546
C 1.308 0.832 -0.278
H -2.230 -1.706 0.694
H -0.603 -1.698 2.239
H 1.047 -1.180 1.891
H 0.539 2.765 -1.291
H -0.468 1.049 -3.099
H -1.088 0.609 2.236
H 2.380 0.808 -0.482
H 1.138 1.100 0.761

Changing bonds at start, saddle and product (Å; atoms numbered as listed): O5–C6 1.43, 2.00, 4.00; C7–H16 1.09, 1.37, 4.57; O5–H16 2.48, 1.31, 0.96